Computed reactions and their energies (electronic energies, gas phase; products apart; ±3 kJ/mol)

From C=C1CC=C1CN(C)N

| product | reaction energy (kJ/mol) | kind |
|---|---|---|
| C=C=C(C=C)CN(C)N | +14 | ring opening |
| C=C1CCC1=C.CN=N | +43 |  |
| C=C1CC=C1/C=N/C.N | -57 | loss of ammonia |
| CN(N)C[C@@]12C=C[C@@H]1C2 | +82 |  |
| CC1=CC=C1CN(C)N | +129 | [1,3] hydrogen shift |